Loss of methylamine, calculated reaction energy and barrier (electronic energies, gas phase; products apart; closed-shell steps only; from a machine-learned potential)

(reaction energy, barrier; kcal/mol)
- CNC(O)(SN)C(=O)S → CN.NSC(=O)C(=O)S: +9.2 ± 0.6, 38.0 ± 0.6
- CN[C@H]1N[C@]1(C)O → CC1(O)C=N1.CN: +28.3 ± 0.5, 53.0 ± 0.5
- CCCC(C)NNC → CCCC(C)=N.CN: -11.8 ± 0.6, 66.5 ± 2.1
- C/C=C(\C)C1(NC)CC1 → C=CC(C)=C1CC1.CN: +27.1 ± 0.6, 79.6 ± 0.6
- CNCC1=CC1Cl → C=C1C=C1Cl.CN: +28.9 ± 0.5, 79.7 ± 0.5
- C=C/C(C)=C(/O)CN → C=CC(C)=C=O.CN: +23.0 ± 0.6, 100.6 ± 0.6